Calculated relative energies of isomers, kcal/mol (gas phase, electronic energies; best shapes found; machine-learned potential, ±0.8 kcal/mol)

isomer,energy
CC1=CCSCC(C(C)N)=C1,0.0
C/C=C(C)\C=C(/C=S)C(C)N,8.9
C=C/C(C)=C\[C@@H](C=S)[C@@H](C)N,15.0
CC1=CC[C@@H]1[C@@H](C=S)[C@@H](C)N,23.8
C=C[C@@H](C)[C@@H]1N[C@H](C)[C@@H]1C=S,27.9